Loss of methanethiol: 6 computed examples (electronic energies, gas phase; products apart; closed-shell steps only; ±3 kJ/mol)

(reaction energy; kJ/mol)
CS[C@]1(Br)C[C@H]1CBr>>BrCC1C=C1Br.CS  212
CCC(O)(CN=N)SC>>CCC(=O)CN=N.CS  67
CNC(CN)SSC>>CNC(=S)CN.CS  25
CSC(C)(N)/C=C\O>>CC(=N)/C=C\O.CS  34
CS[C@]1(O)C=CC[C@@H]1C>>CC1CC=CC1=O.CS  25
CCC(O)(CN=N)SC>>CC/C(O)=C\N=N.CS  68